Addition: 25 computed examples (gas phase, no zero-point energy; relative to separate molecules; closed-shell steps only)

(barrier, reaction energy; kJ/mol)
N#CCN.c1cc[nH]c1 → N=C(CN)n1cccc1: 263 ± 3, -37 ± 3
C=[N+]=[N-].N#CCCl → C=[N+]=NC(=[N-])CCl: 148 ± 2, 142 ± 2
N#CC1CC1.c1ccoc1 → N#CC1(C2C=CCO2)CC1: 263 ± 3, -23 ± 3
C#N.Oc1ccccc1 → N=COc1ccccc1: 225 ± 3, -31 ± 3
F.N#Cc1ccc(C#N)cc1 → N#Cc1ccc(C(=N)F)cc1: 197 ± 3, -25 ± 3
CC#N.CS → CC(=N)CS: 387 ± 2, -24 ± 2
C=COC.N#CC(=O)O → COC(C)OC(=O)C#N: 61 ± 3, -88 ± 3
F.N#Cc1ccc(Cl)cc1 → N#C[C@@H]1C=C[C@](F)(Cl)C=C1: 301 ± 3, 104 ± 3
Br.CC(C)(C)C#N → CC(C)(C)C(=N)Br: 113 ± 2, -21 ± 2
C#N.c1cc[nH]c1 → N=Cc1ccc[nH]1: 305 ± 9, -73 ± 2
N#CCN.c1cc[nH]c1 → NC=C=NC1C=CNC1: 233 ± 3, 144 ± 3
N#CCCO.c1cc[nH]c1 → N=C(CCO)C1C=CN=C1: 209 ± 3, 51 ± 3
N#Cc1ccc(F)cc1.NO → N#CC1=CCC(F)(NO)C=C1: 236 ± 3, 31 ± 3
N#CS.NO → N=C(S)ON: 214 ± 1, -62 ± 1
C=C(P)C=O.O=NSC1=NC1 → O=CC(=P)CC1(SN=O)CN1: 86 ± 3, -133 ± 3
F.N#CCc1ccccc1 → N=C(F)Cc1ccccc1: 195 ± 3, -17 ± 3
C=CC(=C)C.N#CCF → C=C(C)C(C)N=C=CF: 185 ± 3, 48 ± 3
CC(C)(C)C#N.[SiH4] → CC(C)(C)/C=N/[SiH3]: 209 ± 2, -81 ± 2
C#CC1=[S+][BH2-]1.N#CC1CN1 → N#CC1C[NH+]1C=C=C1[BH2-]S1: 55 ± 3, -7 ± 3
CC(=O)CC#N.CNC → CC(=O)CC(=N)N(C)C: 186 ± 3, -66 ± 3
C=CC(=C)C.C=CCC#N → C=CC=C=NC(C)C(=C)C: 163 ± 3, 18 ± 3
C=CC(=C)OC.CC(C)C#N → C=C(N[C]C(C)C)C(=C)OC: 402 ± 3, 149 ± 3
BC.N#CCC#N → CBN=CCC#N: 23 ± 2, -182 ± 2
Cl.N#Cc1ccc(N)cc1 → N#CC1=CC=C(N)C(Cl)C1: 212 ± 3, 53 ± 3
CCO.CP(C)C#N → CCO/N=C/P(C)C: 346 ± 2, 124 ± 2